Calculated barriers (gas phase, no zero-point energy; relative to separate molecules; closed-shell steps only; machine-learned potential)

Reactant: COCCC#CF
Product: COC1C/C1=C\F
Barrier: 2.74 ± 0.02 eV

Reactant: COCCC#CF
Product: C=CC#CF.CO
Barrier: 2.93 ± 0.02 eV

Reactant: C/C=C1/CC1(N)/N=N\CO
Product: C/C=C1/C/C1=N/N=C/O.N
Barrier: 1.78 ± 0.03 eV

Reactant: C/C=C1/CC1(N)/N=N\CO
Product: CC[C@]12C[C@@]1(N)N2/N=C\O
Barrier: 2.16 ± 0.03 eV

Reactant: CCCP1N=NS1
Product: CCCP=S.N#N
Barrier: 0.31 ± 0.02 eV

Reactant: CCCP1N=NS1
Product: CCC/P=N/N=S
Barrier: 1.09 ± 0.02 eV

Reactant: CCCP1N=NS1
Product: C=CC.N1=PSN1
Barrier: 2.05 ± 0.02 eV

Reactant: CCC(F)CO.FC1=NCNC1
Product: CC[C@H](F)CO[C@@]1(F)CNCN1
Barrier: 1.80 ± 0.04 eV

Reactant: CCC(F)CO.FC1=NCNC1
Product: C=NC/N=C/F.CCC(F)CO
Barrier: 2.51 ± 0.04 eV

Reactant: CCC(F)CO.FC1=NCNC1
Product: CC[C@H](F)[C@@H](O)[C@]1(F)CNCN1
Barrier: 3.73 ± 0.04 eV

Reactant: NCN=C=O.NN
Product: N=C=O.NCNN
Barrier: 1.50 ± 0.02 eV

Reactant: NCN=C=O.NN
Product: NC/N=C(/O)NN
Barrier: 1.78 ± 0.02 eV

Reactant: CO[C@H]1O[C@H](O)[C@@H]1S
Product: COC=O.O/C=C\S
Barrier: 1.89 ± 0.02 eV

Reactant: CO[C@H]1O[C@H](O)[C@@H]1S
Product: CO/C=C/S.O=CO
Barrier: 1.92 ± 0.03 eV

Reactant: CO[C@H]1O[C@H](O)[C@@H]1S
Product: CO[C@@H](O)[C@@H](S)C=O
Barrier: 1.94 ± 0.03 eV

Reactant: CO[C@H]1O[C@H](O)[C@@H]1S
Product: COC(CS)OC=O
Barrier: 3.36 ± 0.02 eV

Reactant: C=CC(=C)C.O=C=NCc1ccncc1
Product: C=C(C)CCC(=O)/N=C/c1ccncc1
Barrier: 1.65 ± 0.05 eV

Reactant: C=C(C)/C(S)=C(/C)ON
Product: C=C(C)[C@H](S)[C@@]1(C)NO1
Barrier: 3.41 ± 0.03 eV

Reactant: C#N.O=C=NCC(F)F
Product: N=CC(=O)/N=C\C(F)F
Barrier: 2.06 ± 0.03 eV

Reactant: C#N.O=C=NCC(F)F
Product: C=NC(=O)/N=C/C(F)F
Barrier: 2.11 ± 0.03 eV

Reactant: C#N.O=C=NCC(F)F
Product: N#C/C(O)=N\CC(F)F
Barrier: 2.37 ± 0.03 eV

Reactant: COCN=C=O.F
Product: COCNC(=O)F
Barrier: 1.29 ± 0.02 eV

Reactant: COCN=C=O.F
Product: COC/N=C(/O)F
Barrier: 1.69 ± 0.02 eV

Reactant: C1=CCC=C1.O=C=NCc1ccc(F)cc1
Product: O=C=NCC1=CC=C(F)[C@H]2[C@@H]1[C@@H]1C=C[C@H]2C1
Barrier: 1.30 ± 0.05 eV

Reactant: C1=CCC=C1.O=C=NCc1ccc(F)cc1
Product: O=C=NCC1=C=CC(F)=CC1C1CC=CC1
Barrier: 4.47 ± 0.05 eV

Reactant: NO.O=C=NCC(=O)O
Product: O=C=NCC(O)(O)NO
Barrier: 1.43 ± 0.03 eV

Reactant: NO.O=C=NCC(=O)O
Product: O.O=C=NCC(=O)NO
Barrier: 1.59 ± 0.03 eV

Reactant: NO.O=C=NCC(=O)O
Product: NO/C(O)=N\CC(=O)O
Barrier: 1.87 ± 0.03 eV